Loss of formic acid, calculated (electronic energies, gas phase; closed-shell steps only; machine-learned potential, ±0.02 eV)

(barrier; eV)
CNOC(O)O → CNO.O=CO: 1.77
CC(C=N)OCO → C/C=C/N.O=CO: 2.19
CC(C=N)OCO → C/C=C\N.O=CO: 2.26
CC#C/C(=C/P)OCO → CC=C=C=CP.O=CO: 2.26
C/C=C1\COC(O)O1 → CC1CC1=O.O=CO: 2.39